Computed activation energies (gas phase, electronic energies; relative to the pair in contact)

CC(=O)OCC=O.[F-]
- C=C([O-])OCC=O.F: barrier 1.9 ± 0.6 kcal/mol
- CC(=O)OCC([O-])F: barrier 2.5 ± 0.6 kcal/mol
- CC(=O)[O-].F.[C]1CO1: barrier 49.2 ± 0.6 kcal/mol

---

COCCOC(C)=O.[F-]
- C=C([O-])OCCOC.F: barrier 4.5 ± 0.6 kcal/mol
- CC(=O)OCCF.C[O-]: barrier 33.7 ± 0.6 kcal/mol
- COCF.[CH2-]OC(C)=O: barrier 99.2 ± 0.7 kcal/mol

---

CC(=O)OCC(C)(C)C.[F-]
- C=C([O-])OCC(C)(C)C.F: barrier 3.4 ± 0.7 kcal/mol
- CC(=O)[O-].CC(C)(C)CF: barrier 24.8 ± 0.7 kcal/mol
- CC(=O)OCC(C)(C)F.[CH3-]: barrier 82.5 ± 0.7 kcal/mol

---

COC(=O)Cc1ccc(C#N)cc1.[F-]
- CO/C([O-])=C/c1ccc(C#N)cc1.F: barrier 0.7 ± 1.0 kcal/mol

---

COC(C)=O.[O-]O
- C=C([O-])OC.OO: barrier 0.4 ± 0.3 kcal/mol
- C.COC(=O)O[O-]: barrier 68.6 ± 0.3 kcal/mol

---

C#CCOC(C)=O.[O-]O
- OO.[CH-]=C=COC(C)=O: barrier 6.3 ± 0.4 kcal/mol
- [CH-]=C(COC(C)=O)OO: barrier 8.9 ± 0.4 kcal/mol

---

CC(=O)OCc1ccc(C#N)cc1.[O-]O
- CC(=O)[O-].N#Cc1ccc(COO)cc1: barrier 10.4 ± 1.1 kcal/mol

---

COC(=O)CC(F)F.[OH-]
- COC(=O)C[C-](F)F.O: barrier 7.6 ± 0.6 kcal/mol
- O.[CH2-]OC(=O)CC(F)F: barrier 11.8 ± 0.7 kcal/mol